Calculated reactions (gas phase, electronic energies; reactants and products apart; closed-shell steps only; machine-learned potential)

CCC[C@:1]1([Cl:2])[CH2:3][C@@H:4]1C → CCC/[C:1]([CH2:3][Cl:2])=[CH:4]\C (rearrangement): broken C1-Cl2, C3-C4; formed Cl2-C3; Ea = 57 ± 1 kcal/mol   ΔE -7 ± 1 kcal/mol

CC[CH2:1][C@:2]1([Cl:3])C[C@@H]1C → CC/[CH:1]=[C:2]1\CC1C.[ClH:3] (loss of hydrogen chloride): broken C1-H4, C2-Cl3; formed Cl3-H4; Ea = 63 ± 1 kcal/mol   ΔE 28 ± 1 kcal/mol

CC[CH2:1][C@@:2]1(Cl)[C@@H](C)[CH2:3]1 → CC/[CH:1]=[C:2](\Cl)C(C)[CH3:3] (rearrangement): broken C1-H4, C2-C3; formed C3-H4; Ea = 72 ± 2 kcal/mol   ΔE -9 ± 1 kcal/mol

* * *

CC[C@H]1CC2=C1[C@H:1](O)[CH2:2]2 → CCC1CC(=[CH2:2])/C1=[CH:1]/O (ring opening): broken C1-C2; Ea = 22 ± 1 kcal/mol   ΔE -40 ± 1 kcal/mol

CC[C@@H:1]1C2=C(C[C@H]2O)[CH2:2]1 → CC/[CH:1]=C1/C(=[CH2:2])CC1O (ring opening): broken C1-C2; Ea = 30 ± 1 kcal/mol   ΔE -39 ± 1 kcal/mol

CC[C@@H:1]1C2=C(C[C@H]2O)[CH2:2]1 → CC/[CH:1]=C1\C(=[CH2:2])CC1O (ring opening): broken C1-C2; Ea = 31 ± 1 kcal/mol   ΔE -39 ± 1 kcal/mol

* * *

CC(F)[N:1]1C=C[O:2][N:3]=[CH:4]1 → CC(F)/[N:1]=C/C=[O:2].[N:3]#[CH:4] (retro-[4+2] cycloaddition): broken N1-C4, O2-N3; Ea = 24 ± 1 kcal/mol   ΔE -24 ± 1 kcal/mol

CC(F)N1C=[N:4][O:3][CH:2]=[CH:1]1 → C[C@@H](F)N1C=[N:4][C@H:2]2[C@@H:1]1[O:3]2 (rearrangement): broken O3-N4; formed C1-O3, C2-N4; Ea = 42 ± 1 kcal/mol   ΔE -29 ± 1 kcal/mol

CC(F)N1C=C[O:1][N:2]=[CH:3]1 → CC(F)n1cc[o:1][c:3]1=[NH:2] (rearrangement): broken O1-N2, C3-H4; formed O1-C3, N2-H4; Ea = 53 ± 1 kcal/mol   ΔE -47 ± 1 kcal/mol

F[CH:2]([CH3:1])[N:3]1C=NO[CH:4]=C1 → C1=NO[CH2:4]C=[N:3]1.F[CH:2]=[CH2:1] (fragmentation): broken C1-H5, C2-N3; formed C4-H5; Ea = 64 ± 1 kcal/mol   ΔE 24 ± 1 kcal/mol

F[CH:2]([CH3:1])[N:3]1C=CO[N:4]=C1 → C1=C[N:3]=C[NH:4]O1.F[CH:2]=[CH2:1] (fragmentation): broken C1-H5, C2-N3; formed N4-H5; Ea = 66 ± 1 kcal/mol   ΔE 32 ± 1 kcal/mol

* * *

C[C:3]1(C)[C:2](=N)[BH2-:1][OH+:4]1 → C[C:3](C)=[C:2]=N.[BH2:1][OH:4] (retro-[2+2] cycloaddition): broken B1-C2, C3-O4; Ea = 27 ± 1 kcal/mol   ΔE -6 ± 1 kcal/mol

C[C:3]1(C)[C:2](=N)[BH2-:1][OH+:4]1 → C[C:3](C)([BH2-:1][C:2]#[NH+])[OH:4] (rearrangement): broken B1-O4, C2-C3; formed B1-C3; Ea = 30 ± 1 kcal/mol   ΔE 5 ± 1 kcal/mol

CC1(C)[C:2](=[NH:3])[BH2-:1][OH+:4]1 → CC(C)([C:2]#[N+:3][BH3-:1])[OH:4] (rearrangement): broken B1-C2, B1-O4, N3-H5; formed B1-N3, B1-H5; Ea = 37 ± 1 kcal/mol   ΔE 0 ± 1 kcal/mol

CC1(C)[C:2](=N)[BH2-:1][OH+:3]1 → CC(C)([CH:2]=N)[O:3][BH2:1] (rearrangement): broken B1-C2, O3-H4; formed C2-H4; Ea = 59 ± 1 kcal/mol   ΔE -27 ± 1 kcal/mol

* * *

O=CC([CH2:3][O:2][NH2:1])=[O:4] → O=CC(=[CH2:3])[OH:4].[NH:1]=[O:2] (fragmentation): broken N1-H5, O2-C3; formed O4-H5; Ea = 48 ± 1 kcal/mol   ΔE 23 ± 1 kcal/mol

O=CC(=O)[CH2:3][O:2][NH2:1] → O=CC(=O)[CH:3]=[O:2].[NH3:1] (loss of ammonia): broken N1-O2, C3-H4; formed N1-H4; Ea = 51 ± 1 kcal/mol   ΔE -23 ± 1 kcal/mol

O=C(CO[NH2:1])[CH:2]=[O:3] → O=C1CO[NH:1][CH:2]1[OH:3] (rearrangement): broken N1-H4; formed N1-C2, O3-H4; Ea = 60 ± 1 kcal/mol   ΔE -8 ± 1 kcal/mol

NOC[C:1](=[O:2])[CH:3]=O → NOC[C:1][OH:2].[O+]#[C-:3] (loss of carbon monoxide): broken C1-C3, C3-H4; formed O2-H4; Ea = 63 ± 1 kcal/mol   ΔE 51 ± 1 kcal/mol

NO[CH2:1]C(=[O:2])[CH:3]=[O:4] → NO/[CH:1]=C1/[O:2][CH:3]1[OH:4] (rearrangement): broken C1-H5; formed O2-C3, O4-H5; Ea = 63 ± 1 kcal/mol   ΔE 35 ± 1 kcal/mol

NO[CH2:1]C(C=O)=[O:2] → NO/[CH:1]=C(\C=O)[OH:2] ([1,3] hydrogen shift): broken C1-H3; formed O2-H3; Ea = 72 ± 1 kcal/mol   ΔE 10 ± 1 kcal/mol

* * *

C1NC2=[CH:1]CC12.O=[N:2][C@]12C[C@H]1O2 → [O-][N:2]([C@]12C[C@H]1O2)[C@@H:1]1C[C@H]2C[NH+]=C21 (addition): formed C1-N2; Ea = 14 ± 1 kcal/mol   ΔE -4 ± 2 kcal/mol